Isomers, calculated energies in kcal/mol (electronic energies, gas phase; best shapes found)

O=C1O[C@@H]2CC[C@H]1C2 < O=C=C1CCC(O)C1 < CCC(=C=O)CC=O ≈ CC(=C=O)CCC=O < OC1=C2C[C@@H](O)C[C@H]12
0.0, 28.9 ± 0.3, 34.8 ± 0.3, 34.8 ± 0.3, 80.5 ± 0.3

S=C1CSCCN1 < CC1N=C(S)CS1 < CSCCN=C=S < SC1=NCCSC1 < C=C/N=C(/S)CS < C=C(S)NCC=S
0.0, 4.1 ± 0.5, 9.9 ± 0.5, 10.2 ± 0.5, 27.8 ± 0.5, 34.0 ± 0.5

C=C(Cl)[Si](C)(F)CN < C[C@@]1(Cl)NC[Si@@]1(C)F < C=C(F)[Si](C)(Cl)CN
0.0, 1.0 ± 0.6, 16.5 ± 0.6

CC1=CC=CC(S)S1 < CC1(S)C=CC=CS1 < C[C@@]12SC=CC[C@@H]1S2 < C/C(S)=C\C=C/C=S < S[C@@]12C[C@@H]1C=CCS2 < CC(=S)/C=C\C=C/S < CC12CC=C[CH-][S+]1S2 < C=C(S)/C=C\CC=S < CC12C=CC[CH-][S+]1S2 < CC1([S-])C=CC=C[SH+]1
0.0, 1.1 ± 0.6, 2.2 ± 0.6, 16.4 ± 0.6, 16.6 ± 0.6, 18.0 ± 0.6, 23.8 ± 0.6, 27.0 ± 0.6, 30.2 ± 0.6, 44.5 ± 0.6

COC1ONN1/N=C\F < COC(N=[N+]=CF)O[NH-] < COC1O[NH+]2C(F)[N-]N12
0.0, 24.2 ± 2.1, 57.2 ± 0.6

BC(=C)Cc1cccs1 < BC(=C)/C=C1\CC=CS1 < [BH3-]C(=C)/C=C1\C=CC=[S+]1
0.0, 16.5 ± 0.7, 36.3 ± 0.7